Easiest reactions found, calculated (gas phase, electronic energies; products apart; closed-shell steps only)

S=C=NP1C=N1

| product | reaction energy (kcal/mol) | barrier (kcal/mol) |
|---|---|---|
| N#CSC1N=P1 | +24.4 ± 0.4 | 30.8 ± 0.4 |
| S=C1C=NP=N1 | -3.6 ± 0.4 | 49.3 ± 0.5 |
| N#C/P=N\C=S | +7.9 ± 0.4 | 56.5 ± 2.0 |


CC=C=C/N=C(/C)C(C)C

| product | reaction energy (kcal/mol) | barrier (kcal/mol) |
|---|---|---|
| C/C=C\C=N/C(C)=C(C)C | -14.8 ± 0.7 | 27.7 ± 0.7 |
| C/C=C1\C=NC(C)C1(C)C | -34.3 ± 0.7 | 71.6 ± 0.7 |


C=C(CP)C(C)CC

| product | reaction energy (kcal/mol) | barrier (kcal/mol) |
|---|---|---|
| CC[C@@H](C)[C@]1(C)CP1 | -4.9 ± 0.6 | 55.8 ± 0.6 |
| CC[C@@H]1C[C@@]1(C)CP | +7.2 ± 0.6 | 80.6 ± 2.1 |
| C=CC(C)CC.C=P | +26.1 ± 0.6 | 92.8 ± 0.6 |
| C[C@@H]1CCC[C@@H]1CP | -13.3 ± 0.6 | 105.6 ± 0.6 |


C=C=C1CCN(N)C1=C

| product | reaction energy (kcal/mol) | barrier (kcal/mol) |
|---|---|---|
| C#CC1=C(C)N(N)CC1 | -2.1 ± 0.6 | 49.8 ± 0.6 |
| C=C1NN2CCC1=C2C | +68.0 ± 2.1 | 108.2 ± 0.7 |


CSC(N)(Cl)N=N

| product | reaction energy (kcal/mol) | barrier (kcal/mol) |
|---|---|---|
| CSC(=N)N=N.Cl | +7.7 ± 0.5 | 17.8 ± 0.5 |
| CS[C-]([NH3+])Cl.N#N | -2.1 ± 0.5 | 19.2 ± 0.5 |
| C=S.N/N=C(/N)Cl | +12.2 ± 0.5 | 36.7 ± 0.5 |
| CS/C(N)=N\NCl | +10.4 ± 0.5 | 37.5 ± 0.5 |


CP1C[C@@]12C[C@]2(S)Br

| product | reaction energy (kcal/mol) | barrier (kcal/mol) |
|---|---|---|
| Br.CP1CC12CC2=S | +21.4 ± 0.6 | 42.7 ± 0.6 |
| CP1CC1(C)C(=S)Br | -20.8 ± 0.6 | 60.0 ± 0.6 |


CC/C(C)=C(\Br)C(C)(C)C

| product | reaction energy (kcal/mol) | barrier (kcal/mol) |
|---|---|---|
| C.C=C(CC)C(Br)=C(C)C | +12.9 ± 0.7 | 79.7 ± 0.7 |


CSC(=N)C(C)F

| product | reaction energy (kcal/mol) | barrier (kcal/mol) |
|---|---|---|
| C=CC(=N)SC.F | +14.3 ± 0.5 | 63.0 ± 0.5 |
| CC(F)C#N.CS | +15.3 ± 0.5 | 65.0 ± 0.5 |
| CNC(=S)C(C)F | -8.3 ± 0.5 | 65.7 ± 0.5 |
| CCF.CSC#N | +15.3 ± 0.5 | 109.2 ± 0.5 |


C=C=C(Cl)CC(O)C(=C)C

| product | reaction energy (kcal/mol) | barrier (kcal/mol) |
|---|---|---|
| C=C(Cl)C(=C)C/C(C)=C/O | -17.0 ± 0.7 | 38.9 ± 0.7 |


C=C(C=O)OC1COCN1

| product | reaction energy (kcal/mol) | barrier (kcal/mol) |
|---|---|---|
| C1=NCOC1.CC(=O)C=O | +1.7 ± 0.7 | 30.7 ± 0.7 |
| C1=NCOC1.C=C(O)C=O | +3.9 ± 0.7 | 33.1 ± 0.7 |
| C=C1O[C@@H]2COCN2[C@@H]1O | -5.2 ± 0.7 | 60.9 ± 0.7 |
| C=NC(CO)OC(=C)C=O | +6.9 ± 0.7 | 65.6 ± 0.7 |


CN(CN)C1(C)CC1=O

| product | reaction energy (kcal/mol) | barrier (kcal/mol) |
|---|---|---|
| C=N.CNC1(C)CC1=O | +20.8 ± 0.6 | 59.1 ± 0.6 |


C1OCN2OC2O1

| product | reaction energy (kcal/mol) | barrier (kcal/mol) |
|---|---|---|
| N=COCOC=O | -57.6 ± 0.5 | 35.3 ± 0.5 |
| C=NOC=O.C=O | -0.7 ± 0.5 | 39.5 ± 0.5 |
| O=C1NCOCO1 | -69.2 ± 0.5 | 43.5 ± 2.2 |
| O=CN1COCO1 | -17.4 ± 0.5 | 53.1 ± 2.1 |